Computed reactions and barriers (gas phase, no zero-point energy; relative to separate molecules)

O=S(=O)(Cl)C[CH:1]=[CH2:2].[O+](=[O:3])[O-:4] → O=S(=O)(Cl)C[CH:1]1[CH2:2][O:4]O[O:3]1 ([3+2] cycloaddition): formed C1-O3, C2-O4; barrier 39 ± 3 kJ/mol; energy change -226 ± 3 kJ/mol

C=[CH:1]CS(=O)(=O)Cl.[O+](=[O:2])[O-:3] → C=[C:1](CS(=O)(=O)Cl)[O:2]O[OH:3] (addition): broken C1-H4; formed C1-O2, H4-O3; barrier 144 ± 9 kJ/mol; energy change -187 ± 3 kJ/mol

O=S(=O)(Cl)[CH2:1]Br.[O+](=[O:2])[O-:3] → O=S(=O)(Cl)[CH:1](Br)[O:2]O[OH:3] (addition): broken C1-H4; formed C1-O2, H4-O3; barrier 120 ± 9 kJ/mol; energy change -161 ± 3 kJ/mol

C[C:2]#[C:1]CS(=O)(=O)Cl.[O+](=[O:3])[O-:4] → C[C:2]1=[C:1](CS(=O)(=O)Cl)[O:3]O[O:4]1 ([3+2] cycloaddition): formed C1-O3, C2-O4; barrier 29 ± 3 kJ/mol; energy change -268 ± 3 kJ/mol

CC#C[CH2:1]S(=O)(=O)Cl.[O+](=[O:2])[O-:3] → CC#C[CH:1](S(=O)(=O)Cl)[O:2]O[OH:3] (addition): broken C1-H4; formed C1-O2, H4-O3; barrier 110 ± 9 kJ/mol; energy change -157 ± 3 kJ/mol